Isomers, calculated energies in kcal/mol (gas phase, electronic energies; best shapes found; machine-learned potential, ±0.5 kcal/mol)

CCN1CCNC1 < C/C=N/CCNC < CC/N=C/CNC < C=NCCNCC
0.0, 4.6, 6.4, 8.5